Calculated reaction energies (gas phase, electronic energies; products apart; closed-shell steps only; ±0.3 kcal/mol)

**C[C@H]1O[C@@H]1[C@H](O)CO**

| product | reaction energy (kcal/mol) | kind |
|---|---|---|
| C/C=C/O.O=CCO | 5.8 |  |
| C=C[C@H](O)[C@H](O)CO | -7.4 |  |
| CC(=O)CC(O)CO | -26.8 |  |
| C=C(O)[C@H]1O[C@@H]1C.O | 7.7 | loss of water |


**CCN(C)C1NC1=O**

| product | reaction energy (kcal/mol) | kind |
|---|---|---|
| CCN(C)C=N.[C-]#[O+] | -25.8 | retro-[2+1] cycloaddition |
| CC[NH+](C)C1N=C1[O-] | 15.5 | [1,3] hydrogen shift |
| CCN(C)C1N=C1O | 6.8 | [1,3] hydrogen shift |